Computed reactions, easiest found (electronic energies, gas phase; reactants and products apart; closed-shell steps only; from a machine-learned potential)

# C=C(CO)ON[C@H]1OC[C@@H]1Cl

| product | barrier (kcal/mol) | reaction energy (kcal/mol) | kind |
|---|---|---|---|
| CC(=O)CO.N=C1OCC1Cl | 28.7 ± 0.9 | -45.6 ± 0.8 |  |
| C=C(CO)O/N=C\C(Cl)CO | 54.8 ± 0.8 | -17.6 ± 0.8 |  |
| C[C@]1(ON[C@H]2OC[C@@H]2Cl)CO1 | 66.0 ± 0.8 | 4.0 ± 0.8 |  |
| C=C(CO)ONC1C=CO1.Cl | 72.5 ± 0.8 | 22.9 ± 0.8 | loss of hydrogen chloride |


# C=C(N=O)/N=C(\CC)CCF

| product | barrier (kcal/mol) | reaction energy (kcal/mol) | kind |
|---|---|---|---|
| C/C=C(CCF)/N=C(\C)N=O | 41.8 ± 0.8 | 1.9 ± 0.8 | [1,5] hydrogen shift |
| C/C=C(CCF)\N=C(/C)N=O | 41.9 ± 0.8 | -0.6 ± 0.8 | [1,5] hydrogen shift |
| CCC(=C/CF)/N=C(\C)N=O | 65.1 ± 0.8 | 1.4 ± 0.8 | [1,5] hydrogen shift |


# CN1PN2OC(=O)C12

| product | barrier (kcal/mol) | reaction energy (kcal/mol) | kind |
|---|---|---|---|
| CN1C=C([O-])O[N+]#[PH]1 | 21.0 ± 0.6 | 10.1 ± 0.6 | ring opening |
| CN1[CH-][NH+]=P1.O=C=O | 26.8 ± 0.7 | -55.3 ± 0.6 | loss of carbon dioxide |


# C#CNC1=CN1.C1COCN=N1

| product | barrier (kcal/mol) | reaction energy (kcal/mol) | kind |
|---|---|---|---|
| C(=CN1CCOCN1)=NC1=CN1 | 20.4 ± 0.9 | -29.1 ± 0.8 | addition |


# C=C1COCC1=C

| product | barrier (kcal/mol) | reaction energy (kcal/mol) | kind |
|---|---|---|---|
| C1CC2=C1COC2 | 55.3 ± 0.3 | 21.1 ± 0.3 | ring closure (ring of 4) |
| C=C=C1CC1.C=O | 101.4 ± 0.3 | 56.4 ± 0.3 | loss of formaldehyde |
| C#CCOCC=C | 111.6 ± 0.3 | 35.1 ± 0.3 |  |


# CC1=C(CO)C1.CCC1N[SiH2]1

| product | barrier (kcal/mol) | reaction energy (kcal/mol) | kind |
|---|---|---|---|
| CCC1[SiH2][NH+]1C1(CO)C[C-]1C | 35.2 ± 0.8 | 26.8 ± 0.8 | addition |


# N=CNB=O

| product | barrier (kcal/mol) | reaction energy (kcal/mol) | kind |
|---|---|---|---|
| C#N.N=BO | 50.0 ± 0.4 | 30.3 ± 0.4 | loss of hydrogen cyanide |
| C#N.NB=O | 71.5 ± 0.4 | 8.9 ± 0.3 | loss of hydrogen cyanide |
| N=C/N=B/O | 90.7 ± 0.4 | 19.4 ± 0.4 |  |


# C[C@H]1SCC=C[C@@]1(O)F

| product | barrier (kcal/mol) | reaction energy (kcal/mol) | kind |
|---|---|---|---|
| CC1SCC=CC1=O.F | 38.3 ± 0.6 | 4.8 ± 0.6 | loss of hydrogen fluoride |
| CC1SC=CC=C1O.F | 52.7 ± 0.6 | 10.3 ± 0.6 | loss of hydrogen fluoride |
| C=C/C=C(/O)F.CC=S | 57.0 ± 0.7 | 42.3 ± 0.7 | retro-[4+2] cycloaddition |
| CC1SCC=C=C1O.F | 65.9 ± 0.6 | 49.5 ± 0.7 | loss of hydrogen fluoride |
| CC1SC=CC=C1F.O | 67.1 ± 0.6 | 14.3 ± 0.6 | loss of water |
| CC1=C(F)C=CCS1.O | 76.8 ± 0.6 | 15.6 ± 0.7 | loss of water |